Calculated reactions (gas phase, electronic energies; closed-shell steps only)

reaction, barrier (kcal/mol)
COC(F)CNS >> CO/C=C/NS.F  56.4 ± 0.5
COC(F)CNS >> CN(S)CC=O.F  73.3 ± 0.5
COC(F)CNS >> CO[C-](F)C[NH2+]S  78.2 ± 0.5
COC(F)CNS >> CF.O=CCNS  81.0 ± 0.5
COC(F)CNS >> CO.F/C=C/NS  81.5 ± 0.5
COC(F)CNS >> C=O.FCCNS  98.3 ± 2.1